Computed reactions and their energies (gas phase, no zero-point energy; reactants and products apart; closed-shell steps only; ±0.6 kcal/mol)

Start: CC1(F)C=C1S.CC1(O)CC=N1

| product | reaction energy (kcal/mol) |
|---|---|
| C[C@]1(F)[C@@H](N2C=C[C@@]2(C)O)[C@@H]1S | -25 |
| CC(C)(O)/N=C\SC1=CC1(C)F | -31 |

* * *

Start: C[Si@@H]1CC[C@@H](Cl)C1=S

| product | reaction energy (kcal/mol) |
|---|---|
| C[Si@@H]1CC[C@@H]2S[C@@]21Cl | -4 |
| C[Si@@]12CC[C@@H](Cl)[C@@H]1S2 | -16 |
| C[SiH]1CC=CC1=S.Cl | 10 |
| C[SiH]1CCC(Cl)=C1S | -7 |
| C[Si]1=C(S)C(Cl)CC1 | 18 |

* * *

Start: OCC1=C2C[SiH2]C1C2

| product | reaction energy (kcal/mol) |
|---|---|
| C=C1C[SiH2]C=C1CO | -70 |
| C=C1CC([SiH2]O)C1=C | -79 |
| O=C[C@@H]1[C@H]2C[SiH2][C@@H]1C2 | -63 |

* * *

Start: CC1(F)CCN=C1O

| product | reaction energy (kcal/mol) |
|---|---|
| CC1(F)CCNC1=O | -12 |
| CC1=CCN=C1O.F | 8 |
| C=C1CCN=C1O.F | 13 |
| CC1=C(O)N=CC1.F | 17 |
| CC(F)CCN=C=O | -1 |

* * *

Start: CN1OCC[C@@H]2CCC[C@@H]21

| product | reaction energy (kcal/mol) |
|---|---|
| C=N[C@H]1CCC[C@H]1CCO | -19 |
| CNOCCC1C=CCC1 | 19 |
| CN1CCC[C@H]2CCO[C@H]21 | -30 |
| C=C1CCCC1N(C)OC | 22 |

* * *

Start: C#C/C=C1\CCC1=S

| product | reaction energy (kcal/mol) |
|---|---|
| C=C=CC1=CCC1=S | 1 |
| C1=CSC2=C(C=1)CC2 | 8 |
| C=C=C[C@@]12C[C@@H]1C2=S | 20 |

* * *

Start: CCCC#CC(C)SC

| product | reaction energy (kcal/mol) |
|---|---|
| C=S.CC=C=CCCC | 28 |
| CC=C=C(CCC)SC | -2 |
| C=C.C=C=CC(C)SC | 27 |
| CC=C=C=CCC.CS | 30 |

* * *

Start: C=C(C)O[SiH](O)S

| product | reaction energy (kcal/mol) |
|---|---|
| CC(C)=[O+][SiH](O)[S-] | 13 |
| C=C(C)[OH+][SiH](O)[S-] | 29 |
| C=C(C)O[SiH]([OH2+])[S-] | 29 |
| C=C(C)O[SiH]([O-])[SH2+] | 44 |
| C[C@@H]1CS[Si@@H](O)O1 | -14 |
| C=C=C.O[SiH](O)S | 30 |